Computed reactions, easiest found (gas phase, no zero-point energy; relative to separate molecules; machine-learned potential, ±1.1 kcal/mol)

From C=CN(C)C.Clc1ccc(C2CS2)cc1

| product | reaction energy (kcal/mol) | barrier (kcal/mol) |
|---|---|---|
| CN(C)[C@H]1C[C@H]2C=C([C@@H]3CS3)[C@@H]1C=C2Cl | 4.2 | 36.9 |
| CN(C)[C@H]1C[C@@]2(Cl)C=C[C@]1([C@@H]1CS1)C=C2 | 7.0 | 38.3 |